Calculated start, saddle point and product (gas phase, no zero-point energy; ±3 kJ/mol)

C=C(C)[C@]1(N=O)N[C@@H]1C → C=C(C)C1=[N+]([O-])NC1C ([1,2] shift of a group)

Reactant (Å):
C -1.76 0.18 0.19
C -0.60 -0.22 0.72
C -0.34 -0.27 2.19
C 0.49 -0.74 -0.15
N 0.63 -2.21 -0.26
O -0.27 -2.83 0.25
N 1.85 -0.16 -0.11
C 1.06 -0.05 -1.34
C 0.57 1.28 -1.81
H -1.92 0.17 -0.88
H -2.57 0.52 0.82
H -0.13 -1.29 2.51
H -1.21 0.10 2.75
H 0.52 0.34 2.46
H 1.78 0.72 0.40
H 1.43 -0.72 -2.11
H 0.18 1.88 -0.98
H 1.39 1.82 -2.28
H -0.23 1.16 -2.55

Transition state (Å), 158 kJ/mol above it:
C -1.93 0.12 -0.24
C -0.88 -0.29 0.49
C -0.86 -0.23 1.99
C 0.31 -0.82 -0.21
N 0.81 -2.05 0.02
O 0.44 -2.75 0.96
N 2.38 -0.33 -0.40
C 1.18 -0.10 -1.19
C 0.84 1.36 -1.43
H -1.92 0.06 -1.32
H -2.82 0.50 0.24
H -0.68 -1.22 2.41
H -1.80 0.15 2.37
H -0.05 0.42 2.33
H 2.29 0.30 0.41
H 1.27 -0.64 -2.13
H 0.72 1.89 -0.49
H 1.65 1.83 -1.99
H -0.08 1.46 -2.00

Product (Å), at -19 kJ/mol:
C -2.06 0.26 -0.42
C -1.18 -0.31 0.42
C -1.57 -0.86 1.76
C 0.21 -0.39 0.05
N 1.23 -0.96 0.66
O 1.47 -1.52 1.73
N 2.17 -0.78 -0.44
C 1.07 -0.01 -1.12
C 1.36 1.46 -1.32
H -1.75 0.65 -1.38
H -3.10 0.33 -0.16
H -1.28 -1.91 1.85
H -2.64 -0.78 1.90
H -1.06 -0.33 2.57
H 2.91 -0.17 -0.10
H 0.81 -0.50 -2.06
H 1.62 1.92 -0.37
H 2.17 1.61 -2.02
H 0.48 1.97 -1.71

Changing bonds at start, saddle and product (Å; atoms numbered as listed): C4–N7 1.48, 2.14, 2.06; N5–N7 2.39, 2.36, 1.46


C=C(C)[C@@]1(N)O[C@]1(C)O → C=C(C)C(N)(O)C(C)=O

Reactant (Å):
C 0.69 2.06 -0.47
C -0.20 1.20 0.03
C -1.11 1.52 1.17
C -0.35 -0.17 -0.55
N -1.65 -0.47 -0.98
O 0.79 -0.60 -1.39
C 0.54 -1.28 -0.18
C 1.57 -1.21 0.90
O 0.07 -2.59 -0.36
H 1.34 1.77 -1.29
H 0.79 3.05 -0.06
H -0.92 2.52 1.55
H -0.97 0.81 1.98
H -2.16 1.44 0.87
H -1.94 0.10 -1.76
H -1.77 -1.45 -1.18
H 2.46 -1.76 0.58
H 1.84 -0.18 1.10
H 1.18 -1.67 1.81
H 0.15 -2.77 -1.30

Transition state (Å), 141 kJ/mol above it:
C 0.73 1.96 -0.74
C -0.09 1.09 -0.16
C -0.92 1.44 1.05
C -0.21 -0.30 -0.75
N -1.64 -0.66 -0.79
O 0.51 -0.53 -1.88
C 0.54 -1.34 0.04
C 1.28 -1.15 1.30
O 0.60 -2.51 -0.50
H 1.29 1.66 -1.62
H 0.84 2.97 -0.36
H -0.66 2.43 1.42
H -0.77 0.72 1.86
H -1.98 1.42 0.82
H -2.14 0.10 -1.24
H -1.75 -1.46 -1.39
H 2.04 -1.92 1.44
H 1.71 -0.15 1.31
H 0.56 -1.20 2.12
H 0.39 -2.24 -1.46

Product (Å), at -64 kJ/mol:
C 0.99 1.77 -0.93
C 0.08 1.05 -0.28
C -0.67 1.61 0.90
C -0.22 -0.37 -0.73
N -1.59 -0.72 -0.37
O 0.03 -0.52 -2.10
C 0.70 -1.37 0.02
C 0.70 -1.39 1.52
O 1.40 -2.11 -0.64
H 1.49 1.37 -1.81
H 1.24 2.77 -0.62
H -0.27 2.59 1.16
H -0.61 0.97 1.78
H -1.73 1.73 0.67
H -2.22 -0.06 -0.80
H -1.80 -1.62 -0.78
H 1.27 -2.25 1.86
H 1.18 -0.48 1.88
H -0.31 -1.41 1.90
H 0.66 -1.25 -2.17

Changing bonds at start, saddle and product (Å; atoms numbered as listed): O6–C7 1.41, 2.09, 2.38; O9–H20 0.96, 1.01, 1.91; O6–H20 2.26, 1.77, 0.97